Calculated reactions, lowest barriers found (gas phase, electronic energies; products apart; closed-shell steps only; machine-learned potential)

reactant: O=C(CC(F)F)OC(=O)CC(F)F
product: O=C(O)CC(F)F.O=C=CC(F)F
reaction energy: +102 ± 4 kJ/mol
barrier: 178 ± 4 kJ/mol

reactant: O=C(CC(F)F)OC(=O)CC(F)F
product: F.O=C(/C=C/F)OC(=O)CC(F)F
reaction energy: +78 ± 4 kJ/mol
barrier: 268 ± 4 kJ/mol

reactant: O=C(CC(F)F)OC(=O)CC(F)F
product: O=C(CC(F)F)O/C(O)=C\C(F)F
reaction energy: +67 ± 4 kJ/mol
barrier: 314 ± 4 kJ/mol

reactant: O=C(CC(F)F)OC(=O)CC(F)F
product: O=C1C[C@@H](F)O[C@@](F)(CC(F)F)O1
reaction energy: -8 ± 4 kJ/mol
barrier: 336 ± 4 kJ/mol

reactant: O=C(CC(F)F)OC(=O)CC(F)F
product: O=C(O)CC(F)(F)C(=O)CC(F)F
reaction energy: -8 ± 4 kJ/mol
barrier: 360 ± 4 kJ/mol

* * *

reactant: CC(=O)OCC(=O)OC(=O)CS
product: CC(=O)OCC(=O)O.O=C=CS
reaction energy: +98 ± 4 kJ/mol
barrier: 155 ± 4 kJ/mol

reactant: CC(=O)OCC(=O)OC(=O)CS
product: CC(=O)OCC1(O)OC(=O)CS1
reaction energy: -19 ± 4 kJ/mol
barrier: 172 ± 4 kJ/mol

reactant: CC(=O)OCC(=O)OC(=O)CS
product: CC(=O)OCC(=O)OC1(O)CS1
reaction energy: +55 ± 4 kJ/mol
barrier: 174 ± 4 kJ/mol

reactant: CC(=O)OCC(=O)OC(=O)CS
product: CC(=O)OCC(=O)O.O=C1CS1
reaction energy: +93 ± 4 kJ/mol
barrier: 194 ± 4 kJ/mol

reactant: CC(=O)OCC(=O)OC(=O)CS
product: C=C1OCC(O)(OC(=O)CS)O1
reaction energy: +88 ± 4 kJ/mol
barrier: 262 ± 4 kJ/mol

* * *

reactant: C=C(C)CC(=O)OC(=O)COC
product: C=C(C)CC(=O)O.COC=C=O
reaction energy: +146 ± 2 kJ/mol
barrier: 178 ± 2 kJ/mol

reactant: C=C(C)CC(=O)OC(=O)COC
product: C=C1COC(COC)OC(=O)C1
reaction energy: +46 ± 2 kJ/mol
barrier: 258 ± 2 kJ/mol

reactant: C=C(C)CC(=O)OC(=O)COC
product: C=C(C)CC(=O)COCC(=O)O
reaction energy: -8 ± 2 kJ/mol
barrier: 308 ± 2 kJ/mol

reactant: C=C(C)CC(=O)OC(=O)COC
product: C=C(C)CC(=O)O/C(O)=C\OC
reaction energy: +72 ± 2 kJ/mol
barrier: 313 ± 2 kJ/mol

reactant: C=C(C)CC(=O)OC(=O)COC
product: COCC(=O)OC1C=C(C)CO1
reaction energy: +25 ± 2 kJ/mol
barrier: 315 ± 9 kJ/mol

* * *

reactant: C=CCC(=O)OC(=O)COC
product: C=CC=C=O.COCC(=O)O
reaction energy: +92 ± 2 kJ/mol
barrier: 159 ± 2 kJ/mol

reactant: C=CCC(=O)OC(=O)COC
product: C=CCC(=O)OC(=C)O.C=O
reaction energy: +100 ± 2 kJ/mol
barrier: 282 ± 2 kJ/mol

reactant: C=CCC(=O)OC(=O)COC
product: COCC(=O)OC1C=CCO1
reaction energy: +28 ± 2 kJ/mol
barrier: 312 ± 2 kJ/mol

* * *

reactant: COCCC(=O)OC(=O)Cc1ccco1
product: COCCC(=O)OC(=O)/C=C\C=C/C=O
reaction energy: +69 ± 3 kJ/mol
barrier: 297 ± 3 kJ/mol

reactant: COCCC(=O)OC(=O)Cc1ccco1
product: C=C=CC(=O)CC(=O)OC(=O)CCOC
reaction energy: +110 ± 3 kJ/mol
barrier: 378 ± 3 kJ/mol

* * *

reactant: O=C(COC(F)(F)F)OC(=O)CC(F)F
product: O=C(O)COC(F)(F)F.O=C=CC(F)F
reaction energy: +106 ± 4 kJ/mol
barrier: 162 ± 4 kJ/mol

reactant: O=C(COC(F)(F)F)OC(=O)CC(F)F
product: O=C(O)CC(F)F.O=C=COC(F)(F)F
reaction energy: +148 ± 4 kJ/mol
barrier: 186 ± 4 kJ/mol

reactant: O=C(COC(F)(F)F)OC(=O)CC(F)F
product: F.O=C(/C=C/F)OC(=O)COC(F)(F)F
reaction energy: +82 ± 4 kJ/mol
barrier: 270 ± 4 kJ/mol

reactant: O=C(COC(F)(F)F)OC(=O)CC(F)F
product: O=C(COC(F)(F)F)O/C(O)=C/C(F)F
reaction energy: +69 ± 4 kJ/mol
barrier: 315 ± 4 kJ/mol

* * *

reactant: O=C(CBr)OC(=O)Cc1ccc(Cl)cc1
product: O=C(O)Cc1ccc(Cl)cc1.O=C=CBr
reaction energy: +124 ± 4 kJ/mol
barrier: 163 ± 4 kJ/mol

* * *

reactant: CSCC(=O)OC(C)=O
product: CC(=O)O.CSC=C=O
reaction energy: +103 ± 3 kJ/mol
barrier: 158 ± 3 kJ/mol

reactant: CSCC(=O)OC(C)=O
product: C=C=O.CSCC(=O)O
reaction energy: +111 ± 3 kJ/mol
barrier: 167 ± 3 kJ/mol

reactant: CSCC(=O)OC(C)=O
product: C=C(O)OC(C)=O.C=S
reaction energy: +177 ± 3 kJ/mol
barrier: 227 ± 3 kJ/mol

reactant: CSCC(=O)OC(C)=O
product: C=C(O)OC(=O)CSC
reaction energy: +90 ± 3 kJ/mol
barrier: 315 ± 3 kJ/mol